[R]C1=CCC1 with acetic acid (addition): computed barriers against R (electronic energies, gas phase; relative to separate molecules; lowest routes found; machine-learned potential)

R = methylthio: CC(=O)O.CSC1=CCC1 → CSC1(OC(C)=O)CCC1

R,barrier / kcal/mol,reaction energy / kcal/mol
dimethylamino,7.2 ± 0.8,-16.7 ± 0.8
hydroxy,24.8 ± 0.4,-24.3 ± 0.4
methylthio,27.7 ± 0.7,-16.5 ± 0.7
aminomethyl,29.3 ± 0.7,-21.0 ± 0.7
dimethylphosphino,29.6 ± 0.8,-17.1 ± 0.8
silyl,34.2 ± 0.6,-15.2 ± 0.6
difluoromethyl,34.4 ± 0.8,-21.2 ± 0.8
carboxy,36.6 ± 0.4,-18.2 ± 0.5